Substituent effects on [R]C1C(=O)NC1CF ([1,3] hydrogen shift), calculated (gas phase, electronic energies; closed-shell steps only; lowest routes found; from a machine-learned potential, ±2 kJ/mol)

R = ethynyl: C#C[C@@H]1C(=O)N[C@@H]1CF → C#C[C@@H]1C(O)=N[C@@H]1CF

barrier, reaction energy (kJ/mol)
- mercapto  268  63
- ethynyl  267  61
- methyl  270  63
- amino  272  63
- H  267  64